Calculated reactions, lowest barriers found (gas phase, electronic energies; products apart)

product, barrier, reaction energy (kcal/mol)

C=C1[C@@H](C)C(=N)[C@]1(S)Cl
C=C1C(=S)C(=N)C1C.Cl	41 ± 1	9 ± 1  (loss of hydrogen chloride)
C[C@H]1C(=N)[C@@]2(Cl)S[C@@]12C	54 ± 1	-6 ± 1
C=C(CC)C(S)(Cl)C#N	86 ± 1	-12 ± 1


CC(OS(C)(=O)=O)C(F)(F)F
C=CC(F)(F)F.CS(=O)(=O)O	50 ± 1	18 ± 1
C=S(=O)(O)OC(C)C(F)(F)F	72 ± 1	49 ± 1  ([1,3] hydrogen shift)
CC(F)C(F)(F)OS(C)(=O)=O	77 ± 1	7 ± 1
CC(=O)C(F)(F)F.CS(=O)O	79 ± 1	25 ± 1
CS1(=O)(O)CC(C(F)(F)F)O1	80 ± 1	48 ± 1
CC(OS(C)(=O)=O)=C(F)F.F	82 ± 1	37 ± 1  (loss of hydrogen fluoride)


C#CC(CC)(NC)SN
C=C=C(CC)NC.N=S	39 ± 1	37 ± 1
C#C/C(=N\C)SN.CC	106 ± 1	13 ± 1  (loss of ethane)


C/C(CC(C)Cl)=C(/N)C(F)=S
C=C(CC(C)Cl)/C(N)=C(/F)S	35 ± 1	9 ± 1  ([1,5] hydrogen shift)
C[C@@H](Cl)C[C@]1(C)C(=N)[C@]1(F)S	56 ± 1	31 ± 1
C=C(CC(C)Cl)C(N)=C=S.F	60 ± 1	25 ± 1  (loss of hydrogen fluoride)
CC(=C/C(C)Cl)/C(N)=C(\F)S	61 ± 1	9 ± 1  ([1,5] hydrogen shift)
C/C(C[C@@H](C)Cl)=C1/N[C@]1(F)S	67 ± 2	32 ± 1
C=C(C)C(N)C(F)=S.C=CCl	68 ± 1	34 ± 1
C[C@H](C[C@@H](C)Cl)C(=N)C(F)=S	69 ± 1	0 ± 1  ([1,3] hydrogen shift)